Calculated reactions, lowest barriers found (gas phase, electronic energies; products apart; closed-shell steps only)

CCCC(=S)NC(C)=O

| product | reaction energy (kJ/mol) | barrier (kJ/mol) |
|---|---|---|
| CC/C=C([S-])/[NH+]=C(/C)O | 140 ± 3 | 154 ± 3 |
| CCC/C(S)=N\C(C)=O | 47 ± 3 | 156 ± 3 |
| CCCC(=S)/N=C(\C)O | 51 ± 3 | 177 ± 3 |
| C=C=O.CCCC(=N)S | 180 ± 3 | 274 ± 3 |
| C=C(O)NC(=S)CCC | 69 ± 3 | 310 ± 3 |
| C=C1NC(S)(CCC)O1 | 175 ± 3 | 318 ± 3 |
| C=C=O.CCCC(N)=S | 134 ± 3 | 328 ± 3 |
| C.CCCC(=S)N=C=O | 78 ± 3 | 368 ± 3 |
| CC(=O)N=C=S.CCC | 78 ± 3 | 400 ± 3 |

CCC1(N)COC=CN1

| product | reaction energy (kJ/mol) | barrier (kJ/mol) |
|---|---|---|
| CCC1=NC=COC1.N | 51 ± 3 | 207 ± 3 |
| CCC(=N)COCC=N | 64 ± 3 | 258 ± 3 |
| CCC(=N)CO/C=C\N | 51 ± 3 | 260 ± 3 |
| C/C=C1\COC=CN1.N | 74 ± 3 | 306 ± 3 |
| CC[C@@]12CO[C@@H](CN1)N2 | -9 ± 3 | 327 ± 3 |

N=CC(=O)C1CNCP1

| product | reaction energy (kJ/mol) | barrier (kJ/mol) |
|---|---|---|
| N=C[C@@]1(O)[C@@H]2CNCP21 | 19 ± 3 | 177 ± 3 |
| N[C@@H]1C(=O)[C@@H]2CN1CP2 | -38 ± 3 | 218 ± 3 |
| C1=PCNC1.N=CC=O | 114 ± 3 | 235 ± 3 |
| C=NCC(P)C(=O)C=N | 65 ± 3 | 248 ± 9 |
| N=C=C(O)C1CNCP1 | 102 ± 3 | 330 ± 3 |

O=C1C2C(=O)N12

| product | reaction energy (kJ/mol) | barrier (kJ/mol) |
|---|---|---|
| O=C=CN=C=O | -144 ± 2 | 42 ± 2 |

C/C=C/C(N)N

| product | reaction energy (kJ/mol) | barrier (kJ/mol) |
|---|---|---|
| C/C=C/C=N.N | 39 ± 2 | 241 ± 2 |
| C/C=[C-]/C(N)[NH3+] | 276 ± 2 | 292 ± 2 |
| C=CC.N=CN | 46 ± 2 | 336 ± 9 |
| CC[C@@H]1N[C@@H]1N | 48 ± 2 | 379 ± 9 |

C[C@@H]([C@@H]1N=C[C@H]1O)[C@H](C)N

| product | reaction energy (kJ/mol) | barrier (kJ/mol) |
|---|---|---|
| C[C@H](N)[C@@H](C)/C=N/C=C/O | -40 ± 3 | 108 ± 3 |
| C[C@H](N)[C@@H](C)/C=N\C=C/O | -55 ± 3 | 200 ± 3 |
| C=CC(C)N.OC1C=NC1 | 118 ± 3 | 266 ± 3 |
| C=N[C@H](C=O)[C@H](C)[C@H](C)N | -44 ± 3 | 328 ± 3 |